C=C/C=C\F with 10 partners: lowest computed barriers found (gas phase, electronic energies; relative to separate molecules; closed-shell steps only; ±0.6 kcal/mol)

phosphaethene: FC1C=CCPC1, barrier 10 kcal/mol, ΔE -48 kcal/mol
acetic acid: C=CCC(F)OC(C)=O, barrier 36 kcal/mol, ΔE -17 kcal/mol
methylamine: CNC/C=C\CF, barrier 36 kcal/mol, ΔE -13 kcal/mol
aniline: N[C@]12C=C[C@H](C=C1)[C@@H](/C=C\F)C2, barrier 36 kcal/mol, ΔE 8 kcal/mol
pyridine: F[C@@H]1C=CC[C@H]2C=CC=N[C@@H]12, barrier 38 kcal/mol, ΔE -13 kcal/mol
hydrazine: NNC/C=C\CF, barrier 40 kcal/mol, ΔE -14 kcal/mol
phenol: OC1=C[C@@H]2[C@@H](F)C=CC[C@@H]2C=C1, barrier 42 kcal/mol, ΔE -10 kcal/mol
methanol: C/C=C\C(F)OC, barrier 46 kcal/mol, ΔE -22 kcal/mol
hydrogen fluoride: C=CCC(F)F, barrier 49 kcal/mol, ΔE -18 kcal/mol
trimethylamine: C=C[C@@H](C)[C@H](F)N(C)C, barrier 67 kcal/mol, ΔE -29 kcal/mol